Easiest computed reactions found for COC(=O)OCOC(C)=O, by partner (electronic energies, gas phase; relative to separate molecules; products apart, ions in contact; closed-shell steps only; from a machine-learned potential)

- formaldehyde oxide → COC(=O)OCOC1(C)OCOO1 (barrier -0.09 ± 0.02 eV, reaction energy -1.81 ± 0.02 eV)
- hydroxyborane → COC(OBO)OCOC(C)=O (barrier 0.82 ± 0.04 eV, reaction energy -1.36 ± 0.04 eV)
- ozone → CC(=O)OCOC(=O)OCOOO (barrier 1.19 ± 0.09 eV, reaction energy -2.21 ± 0.02 eV)
- methanol → COC(=O)OCO.COC(C)=O (barrier 1.64 ± 0.02 eV, reaction energy -0.34 ± 0.02 eV)
- nitrone → C=[N+](C)OCOC(=O)OC.CC(=O)[O-] (barrier 1.74 ± 0.04 eV, reaction energy +1.08 ± 0.04 eV)
- hydrogen cyanide → COC(O)(C#N)OCOC(C)=O (barrier 2.09 ± 0.04 eV, reaction energy +0.42 ± 0.04 eV)
- phosphine → COC(=O)OCOC(C)OP (barrier 2.96 ± 0.03 eV, reaction energy -0.11 ± 0.03 eV)